Isomers by computed energy, kcal/mol (gas phase, electronic energies; best shapes found; ±0.7 kcal/mol)

| isomer | energy |
|---|---|
| CC[C@@](O)(C=N)C[C@@H](S)Br | 0.0 |
| CC[C@@]1(CNO)C[C@H](Br)S1 | 36.7 |
| CC/C(=C\NO)CC(S)Br | 39.8 |
| CC/C(=C\NO)C[CH-][SH+]Br | 66.4 |